Easiest reactions found, calculated (electronic energies, gas phase; reactants and products apart)

reaction, barrier, reaction energy (kcal/mol)
N=C=NCS.O -> N#CNCS.O | 33.4 ± 0.5 | -2.8 ± 0.4
N=C=NCS.O -> N=C(O)NCS | 40.4 ± 0.4 | -22.7 ± 0.4
N=C=NCCCO.O -> N/C(O)=N/CCCO | 39.7 ± 0.6 | -19.5 ± 0.6
N=C=NCCCO.O -> N=C(O)NCCCO | 41.0 ± 0.6 | -22.6 ± 0.6
CC#CCN=C=N.O -> CC#CCNC(=N)O | 39.9 ± 0.6 | -23.5 ± 0.6
CC#CCN=C=N.O -> C/C=C(/O)CN=C=N | 57.0 ± 0.6 | -26.3 ± 0.6
CN=C=N.O -> C/N=C(/N)O | 38.1 ± 0.3 | -20.6 ± 0.4
CN=C=N.O -> CNC(=N)O | 39.1 ± 0.4 | -23.9 ± 0.4
C=CC=C.N#CC1=CC(=O)NC1=O -> N#CC1=CC2(CC=CCO2)NC1=O | 31.6 ± 0.9 | -14.9 ± 0.9
C=CC=C.N#CC1=CC(=O)NC1=O -> C=C[C@H]1CN=C=C2C(=O)NC(=O)[C@@H]21 | 38.4 ± 0.9 | 12.0 ± 0.9
C=CC=C.N#CC1=CC(=O)NC1=O -> C=C=CCC(=N)C1=CC(=O)NC1=O | 43.3 ± 1.0 | 0.4 ± 0.9
C=CC=C.N#CC1=CC(=O)NC1=O -> C/C=C\CN1C(=O)C=C(C#N)C1=O | 44.9 ± 0.9 | -20.9 ± 0.9
C=CC=C.N#CC1=CC(=O)NC1=O -> C=CCCOC1=NC(=O)C(C#N)=C1 | 49.4 ± 0.9 | 4.9 ± 0.9
C=CC=C.O=C1C=C(C(=O)O)C(=O)N1 -> C=C[C@H]1C[C@H]2C(=O)NC(=O)C2=C(O)O1 | 22.2 ± 2.2 | -22.3 ± 1.0
C=CC=C.O=C1C=C(C(=O)O)C(=O)N1 -> C=C[C@H]1COC(O)=C2C(=O)NC(=O)[C@H]21 | 28.1 ± 1.0 | -20.6 ± 1.0
C=CC=C.O=C1C=C(C(=O)O)C(=O)N1 -> C=C=CC[C@H]1C(=O)NC(=O)[C@@H]1C(=O)O | 32.0 ± 1.0 | -13.2 ± 1.0
C=CC=C.O=C1C=C(C(=O)O)C(=O)N1 -> O=C1C=C(C2(O)CC=CCO2)C(=O)N1 | 37.5 ± 1.0 | -11.1 ± 1.0